Isomers, calculated energies in kcal/mol (gas phase, electronic energies; best shapes found; machine-learned potential)

N[SiH2]CC=S  0.0
NC(=S)C[SiH3]  9.1 ± 0.4
C=C(N)S[SiH3]  12.2 ± 0.4
N=C(S)C[SiH3]  20.6 ± 0.4
N/C(S)=C/[SiH3]  24.1 ± 0.4
C=C([S-])[NH2+][SiH3]  39.3 ± 0.4
NC1(S)C[SiH2]1  40.1 ± 0.4

---

N=CC(Br)C/C=C\F  0.0
N=C[C@H]1C[C@H]1[C@@H](F)Br  3.7 ± 0.6
N/C=C\C/C=C(/F)Br  4.0 ± 0.6
N/C=C1/C[C@H]1[C@@H](F)Br  15.8 ± 0.6

---

NC(=S)Cc1ccccc1  0.0
N=C(S)Cc1ccccc1  10.8 ± 0.7
S=C1CC2=CC=CCC2N1  20.5 ± 0.7
N=C1C[C@H]2C=CC=C[C@@H]2S1  29.2 ± 0.7
[NH3+]/C([S-])=C\c1ccccc1  34.6 ± 0.7
N=C1CC2(C=CC=CC2)S1  37.5 ± 0.7

---

NC(=S)Cc1ccc(Cl)cc1  0.0
N=C1C[C@H]2C=CC(Cl)=C[C@@H]2S1  28.8 ± 0.8
[NH3+]/C([S-])=C\c1ccc(Cl)cc1  34.6 ± 0.8
N=C1CC2=CCC(Cl)(C=C2)S1  56.3 ± 0.8

---

COCCC(N)=S  0.0
COCCC(=N)S  13.4 ± 0.5
COC/C=C(/N)S  18.9 ± 0.5
COC/C=C(/[NH3+])[S-]  39.1 ± 0.5

---

CO/N=C/[C@H](C)[C@@H](C)Cl  0.0
CON/C=C(\C)C(C)Cl  11.3 ± 0.6
CON/C=C(/C)C(C)Cl  11.9 ± 0.6